Hydrogen transfer between molecules, calculated (gas phase, electronic energies; relative to the pair in contact; products in contact; machine-learned potential, ±3 kJ/mol)

(reaction energy; kJ/mol)
- C#CC/C=C/C=O.C=[N+]([O-])[O-] → C#C/C=C\C=C/[O-].C[N+](=O)[O-]: -57
- C#CC/C=C/C=O.C=[N+]([O-])[O-] → C#C/C=C\C=C/[O-].C=[N+]([O-])O: 8
- CC(=O)CS(C)(=O)=O.[Cl-] → CC(=O)C=S(C)(=O)[O-].Cl: 54
- C#CC/C=C/C=O.C=[N+]([O-])[O-] → C#CC/[C-]=C/C=O.C[N+](=O)[O-]: 109